Calculated relative energies of isomers, kJ/mol (gas phase, no zero-point energy; best shapes found; ±1.5 kJ/mol)

C=CCCN < C[C@H]1C[C@@H]1N < NCC1CC1 < CC1CCN1
0, 16, 25, 27

COC(N)CCCCl < COCC(N)CCCl < CO[CH-]C([NH3+])CCCl
0, 17, 308